Loss of ketene, calculated reaction energy and barrier (gas phase, no zero-point energy; products apart; closed-shell steps only; machine-learned potential)

(reaction energy, barrier; kJ/mol)
- C=COC(C=C)B(O)O → C/C=C/B(O)O.C=C=O: +7 ± 3, 210 ± 3
- C=COC/C=C/C#N → C=C=O.C=CCC#N: +21 ± 2, 232 ± 2
- C=COC(C=C)/C=C/CCl → C=C/C=C/CCCl.C=C=O: -2 ± 3, 189 ± 3
- C=COC/C=C/N(C)C → C=C=O.C=CCN(C)C: +46 ± 3, 187 ± 3
- C=COC/C=C/c1cccs1 → C=C=O.C=CCc1cccs1: +37 ± 3, 213 ± 3
- C=COC(C=C)C(=O)O → C/C=C/C(=O)O.C=C=O: -12 ± 2, 202 ± 2
- C=COC(C=C)C=C → C=C/C=C/C.C=C=O: -8 ± 1, 196 ± 1
- C=COC(C=C)C(C)=O → C=C=O.C=CO/C=C/C: +111 ± 2, 300 ± 2
- C=COC(C=C)SC → C/C=C/SC.C=C=O: +9 ± 2, 194 ± 2
- C=COC(C=C)P(C)C → C/C=C\P(C)C.C=C=O: +9 ± 3, 209 ± 3
- C=COC(C#N)C=C → C/C=C/C#N.C=C=O: -21 ± 2, 198 ± 2
- C=COC/C=C/C1CC1 → C=C=O.C=CCC1CC1: +25 ± 2, 206 ± 2
- C=COC(C=C)S(C)(=O)=O → C/C=C/S(C)(=O)=O.C=C=O: 0 ± 3, 210 ± 3
- C=COC(C=C)c1ccc(Cl)cc1 → C/C=C/c1ccc(Cl)cc1.C=C=O: +2 ± 4, 195 ± 4
- C=COC(/C=C/CF)P(C)C → C=C=O.CP(C)/C=C/CCF: +9 ± 3, 195 ± 3
- C=COC(C=C)C1CC1 → C/C=C/C1CC1.C=C=O: +8 ± 2, 202 ± 2
- C#COC(S)/C(C)=C/C → C/C=C(\C)C=S.C=C=O: -107 ± 3, 87 ± 3
- C=COC(/C=C/N(C)C)OC → C=C=O.CO/C=C/CN(C)C: +54 ± 3, 175 ± 3
- C=COC/C=C\Cl → C=C=O.C=CCCl: +20 ± 2, 231 ± 2
- C=C/C=C\COC=C → C=C=O.C=CCC=C: +35 ± 1, 227 ± 1
- C#COC(=O)CC1=CCC1 → C=C=O.O=C=CC1=CCC1: -19 ± 2, 174 ± 2
- C=COC(N)C=C → C/C=C/N.C=C=O: +19 ± 2, 172 ± 2
- C=COC(F)/C=C\F → C=C=O.F/C=C/CF: +45 ± 2, 244 ± 2